Calculated reaction energies (electronic energies, gas phase; reactants and products apart; closed-shell steps only)

reaction, reaction energy (kJ/mol)
CC(N)CCC#CS >> CC(N)CCC=C=S  -49 ± 2
CC(N)CCC#CS >> C[C@@H]1CC[C@H]([C]S)N1  93 ± 2
CC(N)CCC#CS >> N[C@@H]1CC[C@H]([C]S)C1  90 ± 2
CC(N)CCC#CS >> C=CCCC#CS.N  74 ± 2
CCC(NC)/C(Cl)=C/O >> C=N.CC/C=C(/Cl)CO  95 ± 3
CCC(NC)/C(Cl)=C/O >> C=N.CC/C=C(\Cl)CO  89 ± 3
CCC(NC)/C(Cl)=C/O >> CC/C=C(\Cl)C=O.CN  47 ± 3
CCC(NC)/C(Cl)=C/O >> C=C.CN/C=C(\Cl)CO  111 ± 3
CCC(NC)/C(Cl)=C/O >> CCC(C=C=O)NC.Cl  50 ± 3
CCC(NC)/C(Cl)=C/O >> CC/C=N/C.O/C=C\Cl  77 ± 3
CCC(NC)/C(Cl)=C/O >> CC/C=N\C.O/C=C\Cl  93 ± 3
C[C@@]1(N)O[C@@H]1[C@@H](O)Cl >> C[C@@]1(N)O[C@@H]1C=O.Cl  57 ± 2
C[C@@]1(N)O[C@@H]1[C@@H](O)Cl >> C=C(N)[C@H](O)[C@@H](O)Cl  -33 ± 2
C[C@@]1(N)O[C@@H]1[C@@H](O)Cl >> C[C@@H](N)C(=O)[C@@H](O)Cl  -69 ± 2
C=C1PC(O)=C1CO >> C=C=C(CO)C(O)=P  68 ± 2
C=C1PC(O)=C1CO >> C=C1P2[C@@H](O)[C@]12CO  42 ± 2
C=C1PC(O)=C1CO >> CC1=PC(O)=C1CO  76 ± 2
C=C1PC(O)=C1CO >> C=C1P=C(O)C1CO  -9 ± 2
C=C1PC(O)=C1CO >> C=C(P)C(=C=O)CO  -2 ± 2
C=C1PC(O)=C1CO >> CC1=C(CO)C(=O)P1  -48 ± 2
CCCC(OCS)SC1=CC1 >> C=S.CCCC(O)SC1=CC1  79 ± 3
CCCC(OCS)SC1=CC1 >> CC/C=C\OCS.S=C1CC1  48 ± 3
CCCC(OCS)SC1=CC1 >> CC/C=C/OCS.S=C1CC1  43 ± 3
CCCC(OCS)SC1=CC1 >> CCC[C@@H]1OCS[C@@H]2C[C@H]2S1  -131 ± 3
N=C(F)[C@@H]1C(=S)[C@@H]1F >> N=C=CC(F)C(F)=S  -46 ± 2
N=C(F)[C@@H]1C(=S)[C@@H]1F >> N=C(F)/C=C(/F)C=S  -108 ± 2
N=C(F)[C@@H]1C(=S)[C@@H]1F >> N=C(F)CC(F)=C=S  -53 ± 2
N=C(F)[C@@H]1C(=S)[C@@H]1F >> FC1C=C1S.N#CF  154 ± 2
C=C(C)[C@@H]1C[C@@H](C)C1=O >> CC1=CCC(C)C(=O)C1  -102 ± 2
C=C(C)[C@@H]1C[C@@H](C)C1=O >> C=C(C)C=C=O.C=CC  101 ± 2
C=C(C)[C@@H]1C[C@@H](C)C1=O >> CC(=C=O)CC=C(C)C  12 ± 2
C=C(C)[C@@H]1C[C@@H](C)C1=O >> C=C(C)[C@@H]1C[C@]1(C)C=O  21 ± 2
C=C(C)[C@@H]1C[C@@H](C)C1=O >> C=C(C)C1=C(O)C(C)C1  34 ± 2
C=C(C)[C@@H]1C[C@@H](C)C1=O >> C#CC.CC1CC=C1O  217 ± 2
C=C(C)[C@@H]1C[C@@H](C)C1=O >> C=CCC(C=O)C(=C)C  25 ± 2
CC(=O)N(C#CC#CCl)CBr >> O=C1CC(C#CCl)[C]N1CBr  35 ± 3
CC(=O)N(C#CC#CCl)CBr >> C=C=O.ClC#CC=C=NCBr  123 ± 3
CC(=O)N(C#CC#CCl)CBr >> CC(=O)N1C(=C=C=CCl)C1Br  60 ± 3
CC(=S)C1=CCC1(C)Cl >> C=C/C(C(C)=S)=C(\C)Cl  1 ± 3
CC(=S)C1=CCC1(C)Cl >> C=C1CC=C1C(C)=S.Cl  88 ± 3
CC(=S)C1=CCC1(C)Cl >> CC(=S)C1=C(C)C=C1.Cl  202 ± 3
CC(=S)C1=CCC1(C)Cl >> C/C(S)=C1/C=CC1(C)Cl  26 ± 3
C[C@@H]1CC[C@@](C)(O)[Si@]1(C)F >> C=C1CC[C@@H](C)[Si@@]1(C)F.O  47 ± 3
C[C@@H]1CC[C@@](C)(O)[Si@]1(C)F >> C/C(CCC(C)O)=[Si](\C)F  184 ± 3
COCCC(N)N=N >> COCCC=N.N#N.[H][H]  -86 ± 2
COCCC(N)N=N >> COCCCN.N#N  -209 ± 2
COCCC(N)N=N >> COCCC=N.N=N  88 ± 2
COCCC(N)N=N >> COC/C=C\N.N=N  91 ± 2
COCCC(N)N=N >> C=CC(N)N=N.CO  69 ± 2
COCCC(N)N=N >> COC/C=C\N=N.N  86 ± 2
CCSCO.O=C(Cl)CCCl >> CCSCOC(O)(Cl)CCCl  -28 ± 3
CCSCO.O=C(Cl)CCCl >> CCC(=O)Cl.C[CH-][S+](Cl)CO  93 ± 3